Isomers by computed energy, eV (gas phase, no zero-point energy; best shapes found)

CC1CCCSS1 < C[C@H]1C[C@H](C)SS1 < C/C=C/C(C)SS < C/C=C\C(C)SS < C=CCC(C)SS
0.00, 0.16 ± 0.02, 0.80 ± 0.02, 0.82 ± 0.02, 0.93 ± 0.02

C1CC2CNCB1O2 < C1=[NH+]C[B-]2(C1)CCO2 < C1CB2CNCC2O1 < C=NCB1CCOC1
0.00, 0.81 ± 0.02, 1.26 ± 0.02, 1.43 ± 0.02

C=C=CCl < C#CCCl < ClC1C=C1 < ClC1=CC1 < C=C[C]Cl
0.00, 0.04 ± 0.01, 0.64 ± 0.01, 0.87 ± 0.01, 1.76 ± 0.09

CNCC(C)CC(=S)OC ≈ CNCC(C)(C)C(=S)OC < CNC[C@]1(C)C[C@]1(S)OC
0.00, 0.00, 1.07 ± 0.03

C[C@H](CBr)[C@]1(N)C=NCC1 < C[C@H](CBr)[C@@]12CCN[C@@H]1N2 < CC/N=C\C(=N)C(C)CBr
0.00, 0.64 ± 0.03, 0.67 ± 0.03

NNC1=NSC(=O)C1 < N/N=C1\CC(=O)SN1 < N/N=c1\cc(O)s[nH]1 < N/N=C(\C=C=O)NS < N/N=C1\CC2(O)SN12 < N=N[C@]12C[C@@]1(O)SN2
0.00, 0.35 ± 0.02, 0.92 ± 0.02, 1.25 ± 0.02, 2.15 ± 0.02, 2.75 ± 0.02